Easiest reactions found, calculated (electronic energies, gas phase; reactants and products apart; closed-shell steps only; machine-learned potential)

Start: C1=CCC=C1.C=C/C=C/C=O
→ C=C[C@H]1[C@H](C=O)[C@@H]2C=C[C@H]1C2: ΔE -92 ± 2 kJ/mol; barrier 65 ± 2 kJ/mol
→ O=C[C@H]1C=CC[C@@H]2C=CC[C@H]12: ΔE -142 ± 2 kJ/mol; barrier 81 ± 2 kJ/mol
→ O=C[C@H]1C=CC[C@H]2C=CC[C@@H]12: ΔE -142 ± 2 kJ/mol; barrier 82 ± 2 kJ/mol
→ C=C/C=C/[C@H]1O[C@@H]2C=C[C@H]1C2: ΔE -34 ± 2 kJ/mol; barrier 92 ± 2 kJ/mol
→ C=C[C@H]1C=CO[C@@H]2C=CC[C@H]12: ΔE -79 ± 2 kJ/mol; barrier 101 ± 2 kJ/mol
→ C=C[C@H]1C=CO[C@H]2CC=C[C@@H]12: ΔE -77 ± 2 kJ/mol; barrier 107 ± 2 kJ/mol
→ CC(/C=C/C=O)C1C=CC=C1: ΔE -95 ± 2 kJ/mol; barrier 114 ± 2 kJ/mol
→ C=CCC(C=O)C1C=CC=C1: ΔE -72 ± 2 kJ/mol; barrier 136 ± 2 kJ/mol
→ C=C/C(=C/C=O)C1C=CCC1: ΔE -76 ± 2 kJ/mol; barrier 180 ± 2 kJ/mol
→ C=C=C[C@H](C=O)[C@H]1C=CCC1: ΔE -11 ± 2 kJ/mol; barrier 192 ± 2 kJ/mol

* * *

Start: C=C/C=C/c1ccncc1.O=[O+][O-]
→ C(=C\C1COOO1)/c1ccncc1: ΔE -214 ± 4 kJ/mol; barrier 17 ± 4 kJ/mol
→ C=C/C=C/[C@]12C=CN=C[C@H]1OOO2: ΔE -77 ± 4 kJ/mol; barrier 58 ± 4 kJ/mol
→ C=C/C(=C/c1ccncc1)OOO: ΔE -181 ± 4 kJ/mol; barrier 132 ± 9 kJ/mol

* * *

Start: CNC(=O)/C=C(\C)O
→ C=C(O)/C=C(\O)NC: ΔE 98 ± 2 kJ/mol; barrier 147 ± 2 kJ/mol
→ C/N=C(O)\C=C(/C)O: ΔE 61 ± 2 kJ/mol; barrier 184 ± 2 kJ/mol
→ CNC(=O)CC(C)=O: ΔE -38 ± 2 kJ/mol; barrier 225 ± 2 kJ/mol
→ C=[NH+]/C([O-])=C\C(C)O: ΔE 183 ± 2 kJ/mol; barrier 274 ± 2 kJ/mol
→ C=C(C)O.CN=C=O: ΔE 87 ± 2 kJ/mol; barrier 283 ± 2 kJ/mol
→ CC(O)=C=C=O.CN: ΔE 199 ± 2 kJ/mol; barrier 304 ± 2 kJ/mol

* * *

Start: Br.C=C/C=C/SC
→ C/C=C\C(Br)SC: ΔE -63 ± 2 kJ/mol; barrier 59 ± 2 kJ/mol
→ C/C=C/C(Br)SC: ΔE -68 ± 2 kJ/mol; barrier 95 ± 2 kJ/mol
→ CS/C=C/C(C)Br: ΔE -73 ± 2 kJ/mol; barrier 98 ± 2 kJ/mol
→ C=CCC(Br)SC: ΔE -59 ± 2 kJ/mol; barrier 101 ± 2 kJ/mol
→ CSC/C=C\CBr: ΔE -62 ± 2 kJ/mol; barrier 109 ± 2 kJ/mol
→ CSC/C=C/CBr: ΔE -59 ± 2 kJ/mol; barrier 153 ± 2 kJ/mol
→ CS/C=C/CCBr: ΔE -64 ± 2 kJ/mol; barrier 172 ± 2 kJ/mol

* * *

Start: C=C/C=C/c1ccco1.O=[O+][O-]
→ C=C[C@H]1OOO[C@@H]1c1ccco1: ΔE -196 ± 2 kJ/mol; barrier 10 ± 2 kJ/mol
→ C=C/C=C/C1=C[C@H]2OOO[C@H]2O1: ΔE -190 ± 2 kJ/mol; barrier 13 ± 2 kJ/mol
→ C=C(/C=C/c1ccco1)OOO: ΔE -194 ± 2 kJ/mol; barrier 126 ± 9 kJ/mol

* * *

Start: C=C(C)C(=C)C.c1ccoc1
→ CC1=C(C)C[C@H]2OC=C[C@H]2C1: ΔE -108 ± 2 kJ/mol; barrier 126 ± 2 kJ/mol
→ CC(C)=C(C)Cc1ccoc1: ΔE -88 ± 2 kJ/mol; barrier 197 ± 9 kJ/mol
→ CC1=C(C)C[C@H]2C=[O+][CH-][C@H]2C1: ΔE 103 ± 9 kJ/mol; barrier 244 ± 9 kJ/mol
→ C=C(C)C(C)Cc1ccco1: ΔE -95 ± 2 kJ/mol; barrier 380 ± 2 kJ/mol

* * *

Start: C/C=C\F.Cl
→ CCC(F)Cl: ΔE -84 ± 1 kJ/mol; barrier 164 ± 1 kJ/mol
→ CC(Cl)CF: ΔE -79 ± 1 kJ/mol; barrier 183 ± 1 kJ/mol
→ C/C=C\Cl.F: ΔE -23 ± 1 kJ/mol; barrier 232 ± 2 kJ/mol

* * *

Start: C=C(C)C(F)F
→ C/C(=C\F)CF: ΔE 35 ± 2 kJ/mol; barrier 294 ± 2 kJ/mol
→ C[C@]1(F)C[C@@H]1F: ΔE 72 ± 2 kJ/mol; barrier 322 ± 2 kJ/mol
→ C=C1CC1F.F: ΔE 180 ± 2 kJ/mol; barrier 378 ± 9 kJ/mol
→ CC(C)=C(F)F: ΔE 14 ± 2 kJ/mol; barrier 383 ± 2 kJ/mol
→ C.C#CC(F)F: ΔE 175 ± 2 kJ/mol; barrier 497 ± 2 kJ/mol
→ C=C(F)C(C)F: ΔE 24 ± 2 kJ/mol; barrier 500 ± 2 kJ/mol
→ C=C=CF.CF: ΔE 221 ± 2 kJ/mol; barrier 536 ± 2 kJ/mol

* * *

Start: C=C/C=C/SC.P
→ C/C=C\C(P)SC: ΔE -82 ± 2 kJ/mol; barrier 141 ± 9 kJ/mol
→ CSC/C=C\CP: ΔE -78 ± 2 kJ/mol; barrier 168 ± 2 kJ/mol

* * *

Start: C#N.C=C/C=C/CC#N
→ C=CC(C=N)/C=C/C#N: ΔE -19 ± 3 kJ/mol; barrier 149 ± 3 kJ/mol
→ C=CC(/C=C/C#N)N=C: ΔE 11 ± 3 kJ/mol; barrier 186 ± 3 kJ/mol
→ N#CCC=C=CCC=N: ΔE 28 ± 3 kJ/mol; barrier 195 ± 3 kJ/mol
→ C=NCC=C=CCC#N: ΔE 61 ± 3 kJ/mol; barrier 230 ± 3 kJ/mol
→ C/C=C/C(C#N)CC#N: ΔE -107 ± 3 kJ/mol; barrier 253 ± 3 kJ/mol
→ N#CC/C=C/CCC#N: ΔE -111 ± 3 kJ/mol; barrier 260 ± 3 kJ/mol

* * *

Start: C=C(C)N.C=CC=C
→ CC1(N)CC=CCC1: ΔE -163 ± 2 kJ/mol; barrier 105 ± 2 kJ/mol
→ C=CCCCC(C)=N: ΔE -95 ± 2 kJ/mol; barrier 113 ± 2 kJ/mol
→ C=C(C)NC/C=C\C: ΔE -67 ± 2 kJ/mol; barrier 165 ± 3 kJ/mol

* * *

Start: C=C1O[C@H]2CCC[C@]1(C)C2
→ CC(=O)C1(C)CC=CCC1: ΔE -5 ± 2 kJ/mol; barrier 260 ± 2 kJ/mol
→ C=C(O)C1(C)CC=CCC1: ΔE 46 ± 2 kJ/mol; barrier 290 ± 2 kJ/mol
→ C=CC1CC(C)(C)C(=C)O1: ΔE 84 ± 2 kJ/mol; barrier 406 ± 9 kJ/mol
→ C=COC1CCCC(=C)C1: ΔE 90 ± 2 kJ/mol; barrier 464 ± 2 kJ/mol